Calculated reactions, lowest barriers found (gas phase, no zero-point energy; reactants and products apart; closed-shell steps only; machine-learned potential)

N#C[C@@H]1[C@H]2CN1N2

| product | reaction energy (kcal/mol) | barrier (kcal/mol) |
|---|---|---|
| N#C/C=C\CN=N | -46 ± 1 | 20 ± 2 |

* * *

C#CNCCO.CC1(N)C=CC1

| product | reaction energy (kcal/mol) | barrier (kcal/mol) |
|---|---|---|
| C[C@]1(N)C[C@H](C=C=NCCO)C1 | -43 ± 1 | 30 ± 1 |

* * *

C[C@@H]1N[C@](O)(F)N(S)[C@@H]1C

| product | reaction energy (kcal/mol) | barrier (kcal/mol) |
|---|---|---|
| C[C@@H]1NC(=O)N(S)[C@@H]1C.F | -9 ± 1 | 17 ± 1 |
| C[C@H](N)[C@@H](C)N(S)C(=O)F | -2 ± 1 | 42 ± 1 |
| C[C@@H]1N=C(F)N(S)[C@@H]1C.O | +15 ± 1 | 54 ± 1 |

* * *

CO[C@@H](CN)[C@@]1(C)CN1C

| product | reaction energy (kcal/mol) | barrier (kcal/mol) |
|---|---|---|
| C=NC[C@H](C)[C@H](CN)OC | -12 ± 1 | 64 ± 2 |
| C=C(CNC)C(CN)OC | -7 ± 1 | 66 ± 1 |
| C=N.COCC1(C)CN1C | +24 ± 1 | 107 ± 1 |

* * *

N[C@@]12C[C@@H]1C=CCO2

| product | reaction energy (kcal/mol) | barrier (kcal/mol) |
|---|---|---|
| C=C/C=C\CC(N)=O | -27 ± 1 | 24 ± 1 |
| CC1C=CCOC1=N | -19 ± 1 | 51 ± 1 |
| N=C1CC1/C=C\CO | +22 ± 1 | 63 ± 1 |

* * *

CNOC(C)S

| product | reaction energy (kcal/mol) | barrier (kcal/mol) |
|---|---|---|
| C=N.CC(O)S | -17 ± 1 | 60 ± 1 |

* * *

CCC1(C(=O)C(C)(C)C)CC1

| product | reaction energy (kcal/mol) | barrier (kcal/mol) |
|---|---|---|
| C=C/C(CC)=C(\O)C(C)(C)C | +7 ± 1 | 63 ± 2 |
| C=C.CC(C)(C)C(O)=C1CC1 | +46 ± 1 | 70 ± 1 |
| CCC1(C(C)(C)C)CC1.[C-]#[O+] | +8 ± 1 | 99 ± 2 |

* * *

CC(C)C1CCN[SiH2]1

| product | reaction energy (kcal/mol) | barrier (kcal/mol) |
|---|---|---|
| CC(C)C([SiH3])CC=N | +31 ± 1 | 79 ± 1 |
| C=CC([SiH2]N)C(C)C | +8 ± 1 | 79 ± 1 |
| CC(C)CCCN=[SiH2] | +43 ± 1 | 96 ± 1 |
| C=CCN[SiH2]C(C)C | +18 ± 1 | 98 ± 1 |
| C=N[SiH2]C(C)C(C)C | +18 ± 1 | 108 ± 1 |

* * *

CC[C@@H](C)O[C@@H](O)C=N

| product | reaction energy (kcal/mol) | barrier (kcal/mol) |
|---|---|---|
| CCC(C)O.N=CC=O | +15 ± 1 | 46 ± 1 |
| CCC(C)=O.N/C=C\O | +7 ± 1 | 54 ± 1 |
| CCC(C)=O.N/C=C/O | +12 ± 1 | 54 ± 1 |
| C/C=C/C.N=CC(O)O | +18 ± 1 | 72 ± 1 |
| CCC(C)O/C(O)=C\N | +5 ± 1 | 76 ± 1 |
| C#N.O.[CH]OC(C)CC | +77 ± 1 | 81 ± 1 |

* * *

C=C=C1OC(=C)P1

| product | reaction energy (kcal/mol) | barrier (kcal/mol) |
|---|---|---|
| C=C=C=P.C=C=O | +10 ± 1 | 44 ± 2 |
| C=C=C=[PH+]C(=C)[O-] | +30 ± 2 | 47 ± 2 |
| C=C1OC2C(=C)P12 | -5 ± 1 | 47 ± 2 |
| C=C=C1OC2CP12 | 0 ± 1 | 49 ± 2 |
| C=C=C1OC(C)=P1 | -9 ± 1 | 55 ± 1 |
| C=C=C=O.C=C=P | +23 ± 1 | 63 ± 2 |
| C=[C-]C1=PC(=C)[OH+]1 | +48 ± 1 | 69 ± 1 |

* * *

C1=CC12C[SiH2]2.NCC1C=C1O

| product | reaction energy (kcal/mol) | barrier (kcal/mol) |
|---|---|---|
| NC[C@@H]1C(=O)[C@@H]1[C@@H]1C[C@@]12C[SiH2]2 | -76 ± 1 | 16 ± 1 |
| NC[C@@H]1C=C1O[C@H]1C[C@]12C[SiH2]2 | -44 ± 1 | 40 ± 1 |

* * *

C=C(Br)C(C)(O)CN

| product | reaction energy (kcal/mol) | barrier (kcal/mol) |
|---|---|---|
| Br.C#CC(C)(O)CN | +30 ± 1 | 60 ± 1 |
| C=C(Br)C(=C)CN.O | +16 ± 1 | 68 ± 1 |
| C[C@@]1(Br)O[C@@]1(C)CN | +7 ± 1 | 72 ± 1 |
| C=C(Br)/C(C)=C\N.O | +7 ± 1 | 73 ± 1 |
| C=CBr.CC(=O)CN | +13 ± 1 | 87 ± 1 |
| C.C=C(Br)C(=O)CN | +9 ± 1 | 91 ± 1 |
| C=C(Br)C(C)=O.CN | +13 ± 1 | 94 ± 1 |